[R]C=CC=O with silane (addition): computed barriers for 13 substituents R (gas phase, no zero-point energy; relative to separate molecules; lowest routes found; from a machine-learned potential, ±0.6 kcal/mol)

R = trimethylsilyl: C[Si](C)(C)/C=C/C=O.[SiH4] → C[Si](C)(C)C([SiH3])/C=C\O

| R | barrier (kcal/mol) | reaction energy (kcal/mol) |
|---|---|---|
| phenoxy | 37 | -14 |
| aminomethyl | 38 | -18 |
| 4-pyridyl | 37 | -17 |
| ethynyl | 38 | -18 |
| 4-fluorophenyl | 36 | -15 |
| H | 38 | -22 |
| carboxymethyl | 39 | -23 |
| dihydroxyboryl | 38 | -24 |
| 4-(trifluoromethyl)phenyl | 37 | -17 |
| hydroxy | 38 | -12 |
| trimethylsilyl | 37 | -23 |
| dimethylphosphino | 38 | -20 |
| methyl | 38 | -17 |